Computed reactions and their energies (gas phase, no zero-point energy; reactants and products apart; closed-shell steps only; ±4 kJ/mol)

Start: NCC1=C(N)N(Br)S1.O=C1CC2=CC1=NO2

| product | reaction energy (kJ/mol) |
|---|---|
| NCC(=S)/C(N)=N/Br.O=C1C=C=NC(=O)C1 | -671 |

---

Start: C=C(N)N1OO1.CC(C)=C(C)O

| product | reaction energy (kJ/mol) |
|---|---|
| CC(=O)C(C)(C)CC(N)N1OO1 | -143 |
| C=C(NC(C)(C)C(C)O)N1OO1 | -56 |
| CC1(C)[C@@H](O)CC[C@]1(N)N1OO1 | -167 |

---

Start: C[C@@H]1C[Si@@]1(Cl)[C@@H](C)Cl

| product | reaction energy (kJ/mol) |
|---|---|
| C=C[Si@](C)(Cl)[C@@H](C)Cl | -100 |